Computed reactions, easiest found (gas phase, no zero-point energy; reactants and products apart; closed-shell steps only)

**COCC1/C(=C(/C)O)N1OC**

| product | barrier (kJ/mol) | reaction energy (kJ/mol) |
|---|---|---|
| C=O.COC[C@@H]1N=C1[C@@H](C)O | 133 ± 4 | -92 ± 3 |
| COCC(N=C=C(C)O)OC | 289 ± 3 | -149 ± 3 |

**C[C@@H]1C[C@H](ON)C1=N**

| product | barrier (kJ/mol) | reaction energy (kJ/mol) |
|---|---|---|
| CCCC(C#N)ON | 361 ± 2 | -77 ± 2 |

**S=CSC1=CCCO1**

| product | barrier (kJ/mol) | reaction energy (kJ/mol) |
|---|---|---|
| S=CC1CCOC1=S | 159 ± 2 | -41 ± 2 |
| O=C(SC=S)C1CC1 | 210 ± 2 | -23 ± 2 |

**C#COC(=C)C.CNN1C=CS1**

| product | barrier (kJ/mol) | reaction energy (kJ/mol) |
|---|---|---|
| C=C(C)OC(=C)C1=CSN1NC | 297 ± 4 | -193 ± 4 |

**CCC(C)(CN)N(C)C**

| product | barrier (kJ/mol) | reaction energy (kJ/mol) |
|---|---|---|
| CC/C(C)=C\N.CNC | 266 ± 3 | 45 ± 3 |
| CCC(C)(N)CN(C)C | 379 ± 3 | -24 ± 3 |
| C.C/C=C(/CN)N(C)C | 380 ± 9 | 62 ± 3 |
| C/C=C(\C)N(C)C.CN | 387 ± 3 | 72 ± 3 |
| C=N.CCC(C)N(C)C | 422 ± 3 | 81 ± 3 |
| C=C(CN)N(C)C.CC | 455 ± 3 | 61 ± 3 |

**CNC1(Cl)NCO1**

| product | barrier (kJ/mol) | reaction energy (kJ/mol) |
|---|---|---|
| C=O.CNC(=N)Cl | 136 ± 2 | -2 ± 2 |
| C=N.CNC(=O)Cl | 167 ± 2 | -53 ± 2 |